Substitution at carbon, calculated barrier (electronic energies, gas phase; relative to the pair in contact; closed-shell steps only)

barrier in kcal/mol
CSc1ccc[nH]1.[C-]#N | CC#N.[S-]c1ccc[nH]1 | 32.5 ± 0.6
Brc1ccc[nH]1.C[S-] | CSc1ccc[nH]1.[Br-] | 32.4 ± 0.6
C=[N+]([O-])[O-].COCC(=O)F | O=N[O-].[CH2-][O+](C)CC(=O)F | 86.4 ± 2.1
Brc1ccc[nH]1.CC(=O)[O-] | CC(=O)Oc1ccc[nH]1.[Br-] | 46.1 ± 0.7
COCc1ccc[nH]1.[Cl-] | CCl.[O-]Cc1ccc[nH]1 | 84.9 ± 0.6
COc1ccc[nH]1.O=N[O-] | CON=O.[O-]c1ccc[nH]1 | 60.0 ± 0.7